Calculated reactions, lowest barriers found (gas phase, electronic energies; products apart; closed-shell steps only; machine-learned potential, ±3 kJ/mol)

{
 "reactant": "N#CO[Si@@H]1CC[C@H](O)C1",
 "reactions_kj_mol": [
  {
   "product": "C=CCC[SiH](O)OC#N",
   "barrier": 163,
   "reaction_energy": -73
  },
  {
   "product": "N#CO[SiH]1C=CCC1.O",
   "barrier": 278,
   "reaction_energy": 51,
   "type": "loss of water"
  },
  {
   "product": "N=C=O.OC1C=[SiH]CC1",
   "barrier": 282,
   "reaction_energy": 243,
   "type": "loss of isocyanic acid"
  },
  {
   "product": "N#CO[SiH]1CC=CC1.O",
   "barrier": 307,
   "reaction_energy": 56,
   "type": "loss of water"
  },
  {
   "product": "O[C@H]1C[C@H]2N[C]O[Si@H]2C1",
   "barrier": 346,
   "reaction_energy": 123
  },
  {
   "product": "C[SiH](CCC=O)OC#N",
   "barrier": 357,
   "reaction_energy": 19
  },
  {
   "product": "CC[SiH](CC=O)OC#N",
   "barrier": 383,
   "reaction_energy": 25
  },
  {
   "product": "N=C1O[Si@H]2C[C@@H](O)[C@@H]1C2",
   "barrier": 389,
   "reaction_energy": -16
  }
 ]
}

---

{
 "reactant": "C[C@@]12CO[C@@H](COC1=N)O2",
 "reactions_kj_mol": [
  {
   "product": "C[C@]1(C#N)CO[C@@H](CO)O1",
   "barrier": 259,
   "reaction_energy": 19
  },
  {
   "product": "CC1(CO)OC=COC1=N",
   "barrier": 306,
   "reaction_energy": 35
  },
  {
   "product": "CC1(O)COC=COC1=N",
   "barrier": 320,
   "reaction_energy": 55
  },
  {
   "product": "CC1=COC(O)COC1=N",
   "barrier": 349,
   "reaction_energy": 34
  },
  {
   "product": "C[C@@]12OC[C@@](C)(O1)C(=N)O2",
   "barrier": 381,
   "reaction_energy": -51
  },
  {
   "product": "C[C@]12CO[C@H](CO1)OC2=N",
   "barrier": 404,
   "reaction_energy": -1
  },
  {
   "product": "C[C@@H]1CO[C@@H](COC#N)O1",
   "barrier": 442,
   "reaction_energy": 83
  }
 ]
}